Lowest calculated barriers found (gas phase, no zero-point energy; products apart)

Reactant: C=C1NC=C1NC
Product: C=C=C(C=N)NC
Barrier: 141 ± 2 kJ/mol
Reaction energy: -39 ± 2 kJ/mol

Reactant: C=C1NC=C1NC
Product: CNC1=CN=C1C
Barrier: 301 ± 2 kJ/mol
Reaction energy: 73 ± 2 kJ/mol

Reactant: C=C1NC=C1NC
Product: CN[C@@]12[C]N[C@@H]1C2
Barrier: 369 ± 2 kJ/mol
Reaction energy: 193 ± 2 kJ/mol

Reactant: C=C1NC=C1NC
Product: C=CNC=C=NC
Barrier: 409 ± 2 kJ/mol
Reaction energy: -12 ± 2 kJ/mol


Reactant: C=C=C(Cl)/C(N)=C(/C)NCC
Product: C=C/C(Cl)=C(N)\C(C)=N\CC
Barrier: 65 ± 3 kJ/mol
Reaction energy: -106 ± 3 kJ/mol

Reactant: C=C=C(Cl)/C(N)=C(/C)NCC
Product: C=C/C(Cl)=C(/N)C(=C)NCC
Barrier: 203 ± 3 kJ/mol
Reaction energy: -92 ± 3 kJ/mol


Reactant: CC1C(O)=C1O
Product: C/C=C(\O)[C]O
Barrier: 85 ± 1 kJ/mol
Reaction energy: -5 ± 1 kJ/mol

Reactant: CC1C(O)=C1O
Product: CCC(O)=C=O
Barrier: 254 ± 2 kJ/mol
Reaction energy: -145 ± 1 kJ/mol

Reactant: CC1C(O)=C1O
Product: C/C=C(\O)C=O
Barrier: 258 ± 1 kJ/mol
Reaction energy: -235 ± 1 kJ/mol

Reactant: CC1C(O)=C1O
Product: CC1C(=O)C1=O.[H][H]
Barrier: 261 ± 2 kJ/mol
Reaction energy: 74 ± 1 kJ/mol

Reactant: CC1C(O)=C1O
Product: C/C=C(/O)C=O
Barrier: 261 ± 1 kJ/mol
Reaction energy: -219 ± 1 kJ/mol

Reactant: CC1C(O)=C1O
Product: CC1=C(O)C1=O.[H][H]
Barrier: 268 ± 1 kJ/mol
Reaction energy: 13 ± 1 kJ/mol

Reactant: CC1C(O)=C1O
Product: C.O=C1C=C1O
Barrier: 300 ± 1 kJ/mol
Reaction energy: -29 ± 1 kJ/mol

Reactant: CC1C(O)=C1O
Product: CC1=C(O)C1O
Barrier: 318 ± 2 kJ/mol
Reaction energy: -42 ± 1 kJ/mol